Reactions found by calculation (electronic energies, gas phase; products apart; closed-shell steps only; ±0.6 kcal/mol)

CNC/C(C)=C(/O)C[O:1][CH2:2][OH:3]>>CNC/C(C)=C(/O)C[OH:1].[CH2:2]=[O:3]
broken O1–C2, O3–H4; formed O1–H4
barrier 50 kcal/mol; energy change 16 kcal/mol


CO[CH2:1][CH2:2][N:3](C=O)C=[S:4]>>CO[CH:1]=[CH2:2].O=C/[N:3]=C/[SH:4]
broken C1–H5, C2–N3; formed S4–H5
barrier 65 kcal/mol; energy change 33 kcal/mol

COCC[N:1]([CH:2]=O)[CH:3]=S>>COCC[N:1]=[C:2]=O.S=[CH2:3]
broken N1–C3, C2–H4; formed C3–H4
barrier 70 kcal/mol; energy change 26 kcal/mol

CO[CH2:1][CH2:2][N:3](C=S)C=[O:4]>>CO[CH:1]=[CH2:2].S=C/[N:3]=C\[OH:4]
broken C1–H5, C2–N3; formed O4–H5
barrier 79 kcal/mol; energy change 31 kcal/mol

CO[CH2:1]CN(C=S)[CH:2]=[O:3]>>CO[CH:1]1CN(C=S)[CH2:2][O:3]1
broken C1–H4; formed C1–O3, C2–H4
barrier 86 kcal/mol; energy change 5 kcal/mol


C=CN(C)[C@@H:1](C[C@H](C)Br)[CH2:2][NH2:3]>>C=CN(C)[C:1](CC(C)Br)=[CH2:2].[NH3:3]
broken C1–H4, C2–N3; formed N3–H4
barrier 70 kcal/mol; energy change 11 kcal/mol


CC(/C=[CH:1]/CBr)=[CH:2]\S>>CC1=C[C@H:1](CBr)[C@H:2]1S
formed C1–C2
barrier 40 kcal/mol; energy change 9 kcal/mol

CC(/C=C/[CH2:1][Br:2])=[CH:3]\S>>C/C(=C/C=[CH2:1])[CH:3](S)[Br:2]
broken C1–Br2; formed Br2–C3
barrier 41 kcal/mol; energy change 5 kcal/mol

CC(=C\[SH:2])/C=[CH:1]/CBr>>C/C(C=[S:2])=C/[CH2:1]CBr
broken S2–H3; formed C1–H3
barrier 62 kcal/mol; energy change 1 kcal/mol

CC(/C=C/[CH2:1]Br)=[CH:2]\S>>C/C(=C/C=[CH:1]/Br)[CH2:2]S
broken C1–H3; formed C2–H3
barrier 74 kcal/mol; energy change 4 kcal/mol